Easiest reactions found, calculated (electronic energies, gas phase; reactants and products apart; closed-shell steps only; from a machine-learned potential)

C[C@H]1C[C@@](Cl)(Br)NCO1
1. Br.CC1CC(Cl)=NCO1; barrier 22.5 ± 0.7 kcal/mol; ΔE = +10.3 ± 0.7 kcal/mol
2. CC1CC(Br)=NCO1.Cl; barrier 22.6 ± 0.6 kcal/mol; ΔE = +9.5 ± 0.6 kcal/mol
3. C=N[C@](Cl)(Br)C[C@H](C)O; barrier 64.9 ± 0.6 kcal/mol; ΔE = +12.5 ± 0.7 kcal/mol
4. C[C@@H]1OCN[C@]1(Cl)CBr; barrier 65.2 ± 0.7 kcal/mol; ΔE = +2.8 ± 0.6 kcal/mol
CC/C(P)=N/C(S)Br
1. Br.CC/C(P)=N/C=S; barrier 19.0 ± 0.6 kcal/mol; ΔE = +10.1 ± 0.6 kcal/mol
2. Br.CCC(=P)/N=C\S; barrier 21.1 ± 0.6 kcal/mol; ΔE = +10.8 ± 0.6 kcal/mol
3. CC/C(P)=[NH+]/C([S-])Br; barrier 27.6 ± 0.6 kcal/mol; ΔE = +14.1 ± 0.6 kcal/mol
4. CCC(=P)/N=C\Br.S; barrier 37.5 ± 0.6 kcal/mol; ΔE = +13.1 ± 0.6 kcal/mol
5. CCC(=P)/N=C/Br.S; barrier 43.1 ± 0.6 kcal/mol; ΔE = +15.0 ± 0.6 kcal/mol
6. CCC(=P)/N=C(\S)Br.[H][H]; barrier 54.2 ± 0.6 kcal/mol; ΔE = +26.0 ± 0.6 kcal/mol
7. CCC(P)(S)/N=C\Br; barrier 58.1 ± 2.1 kcal/mol; ΔE = +0.4 ± 0.6 kcal/mol
CNCSCS.S=C1CNCS1
1. CNCSCSC1(S)CNCS1; barrier 30.9 ± 0.9 kcal/mol; ΔE = -10.4 ± 0.8 kcal/mol
C=CC(S)C=C.N/C(O)=C/SP
1. C=C[C@H](S)[C@@H](C)[C@H](SP)C(=N)O; barrier 29.0 ± 0.8 kcal/mol; ΔE = -33.2 ± 0.8 kcal/mol
2. C=C[C@H](S)[C@H](C)[C@@H](SP)C(=N)O; barrier 32.4 ± 0.8 kcal/mol; ΔE = -31.2 ± 0.8 kcal/mol
3. C=CC(S)CCO/C(N)=C\SP; barrier 54.6 ± 0.8 kcal/mol; ΔE = -11.7 ± 0.8 kcal/mol
4. C=C[C@H](S)[C@H](C)N/C(O)=C/SP; barrier 57.4 ± 0.8 kcal/mol; ΔE = -21.4 ± 0.8 kcal/mol
C=C=C(CC)C(C)Br
1. Br.C#C/C(=C\C)CC; barrier 44.5 ± 0.6 kcal/mol; ΔE = +19.7 ± 0.6 kcal/mol
2. Br.C=C=C(C=C)CC; barrier 46.5 ± 0.6 kcal/mol; ΔE = +20.4 ± 0.6 kcal/mol
3. C=C.CC#CC(C)Br; barrier 58.0 ± 0.6 kcal/mol; ΔE = +27.7 ± 0.6 kcal/mol
4. CC(Br)C1=CCCC1; barrier 103.8 ± 0.6 kcal/mol; ΔE = -28.0 ± 0.6 kcal/mol
5. CCC1=CCCC1Br; barrier 106.8 ± 0.6 kcal/mol; ΔE = -29.5 ± 0.6 kcal/mol
CCC(C)(C#CNN)CO
1. C=C.CC(=C=CNN)CO; barrier 56.6 ± 0.7 kcal/mol; ΔE = +24.0 ± 0.7 kcal/mol
2. CCC(C)(/C=[C-]/[NH+]=N)CO; barrier 63.4 ± 0.7 kcal/mol; ΔE = +17.4 ± 0.7 kcal/mol
3. C=O.CCC(C)C#CNN; barrier 94.9 ± 0.7 kcal/mol; ΔE = +21.0 ± 0.7 kcal/mol
4. C#CNN.CC/C(C)=C/O; barrier 101.6 ± 0.7 kcal/mol; ΔE = +23.9 ± 0.7 kcal/mol
C=CSB(C)CC
1. CCB(C)CC=S; barrier 28.5 ± 0.6 kcal/mol; ΔE = +18.2 ± 0.5 kcal/mol
2. C=C.C=CSBC; barrier 47.8 ± 0.5 kcal/mol; ΔE = +35.3 ± 0.5 kcal/mol
3. C=[B-](CC)/[S+]=C\C; barrier 54.1 ± 0.5 kcal/mol; ΔE = +41.2 ± 0.5 kcal/mol
4. CCB1SC1CC; barrier 58.9 ± 0.5 kcal/mol; ΔE = +3.1 ± 0.5 kcal/mol
5. CCC1CB(C)S1; barrier 59.3 ± 0.5 kcal/mol; ΔE = -8.4 ± 0.5 kcal/mol
6. CB1CCC(C)S1; barrier 93.4 ± 0.6 kcal/mol; ΔE = -23.7 ± 0.5 kcal/mol
CCP(C)[C@H](C)O[C@H](C)C=O
1. C/C=C\O.CCP(C)C(C)=O; barrier 56.1 ± 0.8 kcal/mol; ΔE = +7.3 ± 0.8 kcal/mol
2. C=P[C@H](C)O[C@H](C)C=O.CC; barrier 97.0 ± 0.8 kcal/mol; ΔE = +28.7 ± 0.8 kcal/mol